[1,3] hydrogen shift, calculated barrier and reaction energy (gas phase, no zero-point energy; closed-shell steps only; ±0.7 kcal/mol)

barrier, reaction energy in kcal/mol
O=S1(=O)CCC=C1S>>O=S1(O)=CCC=C1S  68.2  44.4
COC(=O)CN(C)C(=O)CCCl>>COC(=O)C[NH+](C)/C([O-])=C/CCl  72.0  36.5
CC(=O)N(C)CC1CO1>>C=C([O-])[NH+](C)CC1CO1  73.4  40.0
COCCN(C)C(=O)CS(C)(=O)=O>>C=S(=O)(O)CC(=O)N(C)CCOC  68.2  44.9
CSCN(C)C(=O)Cc1cccs1>>CSCN(C)C(=O)/C=C1/CC=CS1  88.6  15.3
CCN(C)C(C)=O>>C=C(O)N(C)CC  63.8  24.1